Computed activation energies (gas phase, no zero-point energy; relative to separate molecules; closed-shell steps only)

reaction, barrier (kJ/mol)
S=C=NCOc1ccccc1.[SiH4] >> [SiH3]S/C=N\COc1ccccc1  188 ± 4
S=C=NCOc1ccccc1.[SiH4] >> [SiH3][C@@H]1C=C[C@@H](OCN=C=S)C=C1  204 ± 4
CN(C)C.FC(F)(F)CN=C=S >> CN(C)CS/C=N/CC(F)(F)F  152 ± 4
CN(C)C.FC(F)(F)CN=C=S >> C[N+](C)(C)[S-].N#CCC(F)(F)F  282 ± 9
CN(C)C.FC(F)(F)CN=C=S >> CN(C)CC(=S)NCC(F)(F)F  302 ± 4
CN(C)C.CN(C)CN=C=S >> CN(C)C/N=C(\S)CN(C)C  309 ± 3
CN(C)C.CN=C=S >> C/N=C(/S)CN(C)C  319 ± 3